Computed activation energies (gas phase, electronic energies; machine-learned potential)

reaction, barrier (kcal/mol)
C/C=C/OC(N)ONC -> CCC=O.CNOC=N | 33 ± 1
C/C=C/OC(N)ONC -> C/C=C/OC(N)O.C=N | 58 ± 1
C/C=C/OC(N)ONC -> C/C=C/O[CH-][NH3+].CN=O | 89 ± 1
BrC1=C[C@@H]2C[C@@H]2C1 -> BrC1=CCCC=C1 | 54 ± 1
BrC1=C[C@@H]2C[C@@H]2C1 -> C=C/C=C\C(=C)Br | 54 ± 2
BrC1=C[C@@H]2C[C@@H]2C1 -> BrC1C=CCC=C1 | 57 ± 1
BrC1=C[C@@H]2C[C@@H]2C1 -> BrC1C=CC=CC1 | 65 ± 1
BrC1=C[C@@H]2C[C@@H]2C1 -> CC1C=CC(Br)=C1 | 65 ± 1
BrC1=C[C@@H]2C[C@@H]2C1 -> C=C1C=CC(Br)C1 | 109 ± 1